Loss of hydrogen cyanide, calculated reaction energy (gas phase, no zero-point energy; products apart; closed-shell steps only; ±0.6 kcal/mol)

(reaction energy; kcal/mol)
- N=CC(F)=C=O → C#N.OC#CF: 50.3
- C=NC(O)(CC)/C(Cl)=C/C → C#N.CC/C(O)=C(\Cl)CC: 3.7
- C[BH-](Br)/C(N)=[O+]\C#N → C#N.CB(Br)C(N)=O: -23.3
- COCNC=N → C#N.COCN: 14.7
- C=NN(C#CC)CC → C#N.CC=C=NCC: -22.9
- N#CCCc1cccs1 → C#N.C=Cc1cccs1: 27.6
- [C-]#[N+]C/C=C\O → C#N.C=CC=O: -3.4
- C=NN(BC)CCC → C#N.CBNCCC: -16.8
- C=C(C)C(C=N)CCC → C#N.C=C(C)CCCC: 9.0
- CC(C)CCCC#N → C#N.C=CCC(C)C: 31.0